Nc1ccccc1 with 6 partners: lowest computed barriers found (gas phase, no zero-point energy; reactants and products apart; ±3 kJ/mol)

| partner | products | barrier (kJ/mol) | reaction energy (kJ/mol) |
|---|---|---|---|
| nitrone | CN1C[C@@H]2C=CC=C(N)[C@@H]2O1 | 105 | -1 |
| furan | NC1=C[C@@H]2C=C[C@H]1[C@@H]1OC=C[C@H]21 | 178 | 61 |
| borane | Bc1cccc(N)c1.[H][H] | 54 | -11 |
| hydrogen chloride | NC1(Cl)C=CC=CC1 | 126 | 64 |
| methyl vinyl ether | CO[C@@H]1C[C@H]2C=C[C@@H]1C(N)=C2 | 175 | 17 |
| isoprene | CC1=CC[C@@H]2C=CC=C[C@]2(N)C1 | 154 | -23 |